Computed reactions and their energies (electronic energies, gas phase; reactants and products apart; closed-shell steps only)

product, reaction energy (kcal/mol)

**O=C(OCS)OCC1CO1**
C=S.O=C(O)OCC1CO1	17.5 ± 0.7
C=C1CO1.O=C(O)OCS	20.7 ± 0.7
CC(=O)COC(=O)OCS	-25.7 ± 0.7
O=C(O/C=C/CO)OCS	-10.9 ± 0.7
SCO[C@@]12OC[C@@H](CO1)O2	0.9 ± 0.7
**O=NCOC1(N=O)CS1**
O=NCOC1=NOSC1	-14.1 ± 0.6  ([1,3] shift of a group)
O=NCOC(C[S-])=[N+]=O	27.9 ± 2.1  (ring opening)
C=C(OCN=O)SN=O	-0.1 ± 0.7
C=NOSCC(=O)N=O	-9.9 ± 2.1
C=NOCSC(=O)N=O	-23.1 ± 2.1
O=NC1(O/C=N/O)CS1	-16.7 ± 0.7  ([1,3] hydrogen shift)
**C=C=C(CC)P(=[NH2+])=C([O-])CS**
C=C=C(CC)P(N)C1(O)CS1	7.7 ± 0.8
C=CC1(CC)SCC([O-])=P1=[NH2+]	-27.9 ± 0.8
C=C/C(CC)=P(=[NH2+])/C([O-])=C/S	25.7 ± 2.2  ([1,5] hydrogen shift)
C=C1SCC([O-])=P(=[NH2+])C1CC	-27.2 ± 0.8
C=C=C(CC)P(N)/C(O)=C/S	6.3 ± 0.8  ([1,3] hydrogen shift)
**C=C(CP)[C@H](C)[C@H](C)S**
C[C@@H]1S[C@@](C)(CP)[C@@H]1C	-6.3 ± 0.6
C=C(CP)/C(C)=C\C.S	18.9 ± 0.6  (loss of hydrogen sulfide)
C=C(C)[C@H](C)[C@H](C)SP	-9.6 ± 0.6
C=C(CC)CP.CC=S	22.5 ± 0.6
C=C(CP)C(S)C(C)C	0.9 ± 0.6
C[C@H]1[C@@H](CP)CC[C@@H]1S	-13.8 ± 0.6
**C/C=C(/CS)CC(C)Cl**
C/C=C/C(=C\C)CS.Cl	17.2 ± 0.6  (loss of hydrogen chloride)
C=CC/C(=C\C)CS.Cl	22.6 ± 0.6  (loss of hydrogen chloride)
C=C(CC)CS.C=CCl	29.4 ± 0.6
C/C=C(/CS)C(C)CCl	4.1 ± 0.6
C=CC(=C)CC(C)Cl.S	19.2 ± 0.6  (loss of hydrogen sulfide)
**C=C(CP)CC(=S)SN**
CC1(CP)CC(=S)SN1	-13.2 ± 0.6
C=C1CPC(S)(SN)C1	-9.3 ± 0.6
NSC1C/C(=C/P)CS1	-5.2 ± 0.6
NSC1C/C(=C\P)CS1	-3.5 ± 0.6
C#CCP.C=C(S)SN	49.9 ± 0.6
**CSC(=N)/C=C\N**
CS/C(N)=C/C=N	5.0 ± 0.5  ([1,5] hydrogen shift)
CS.N=C=CC=N	40.1 ± 0.5  (loss of methanethiol)
CSC1=CC(N)N1	29.8 ± 0.5  (ring closure (ring of 4))
CSC(=N)CC=N	8.5 ± 0.5  ([1,3] hydrogen shift)
**COC(=O)OCN(C)C**
C=NC.C=O.COC=O	48.3 ± 0.6
CN(C)C=O.COC=O	5.5 ± 0.6
COCN(C)C.O=C=O	0.7 ± 0.6  (loss of carbon dioxide)
C=NC.COC(=O)OC	20.6 ± 0.6
CN1COC(=O)C1.CO	17.2 ± 0.6  (loss of methanol)
COC(=O)CN(C)CO	5.8 ± 0.6
C=O.CN(C)CO[C]O	71.3 ± 0.6  (loss of formaldehyde)
**CCC1(O)CCSCO1**
CCC(=O)CCSCO	7.3 ± 0.6
CCC1=CCSCO1.O	17.7 ± 0.6  (loss of water)
CC/C(O)=C\CSCO	17.9 ± 0.6
C=CC(O)(CC)OCS	24.6 ± 0.6
CCSCOC(=O)CC	-3.7 ± 0.6
CC[C@]1(O)OCS[C@@H]1C	-0.1 ± 0.6
CC.O=C1CCSCO1	8.2 ± 0.6  (loss of ethane)
**CN1C=CC1=N.OC=C=C=CF**
CN1C(=N)CC1C(=C=CF)C=O	-58.5 ± 0.8  (addition)
CN1C(=N)[C@H]2[C@@H]1[C@H](F)C#C[C@@H]2O	-31.7 ± 0.9  ([4+2] cycloaddition)
CN1C=C[C@]12N[C@H](O)C#C[C@@H]2F	1.1 ± 0.9  ([4+2] cycloaddition)
**C=CC1=NC[C@H](Cl)[C@@H]1CO**
C=CC1=NC=CC1CO.Cl	14.4 ± 0.7  (loss of hydrogen chloride)
Cl[C@H]1CN=C2CCOC[C@H]21	-11.0 ± 0.7
C[C@@H]1OC[C@@H]2C1=NC[C@@H]2Cl	-5.2 ± 0.7
C[C@H]1OC[C@@H]2C1=NC[C@@H]2Cl	-5.2 ± 0.7
C=CC1=NCC(Cl)C1=C.O	9.3 ± 0.7  (loss of water)
C=CC1=NCC(Cl)C1.C=O	16.9 ± 0.7  (loss of formaldehyde)
**CCCOC(=O)OCCC(=O)O**
C=CC.O=C(O)CCOC(=O)O	15.6 ± 0.5  (loss of propene)
CCCOC1(O)OCC=C(O)O1	36.1 ± 0.5
C=CC(=O)O.CCCOC(=O)O	14.7 ± 0.5
CCCOC(=O)OCC.O=C=O	-5.9 ± 0.5  (loss of carbon dioxide)
CCCOC(=O)OCC=C=O.O	36.6 ± 0.5  (loss of water)
O=C(O)CCO.O=C1CCCO1	11.7 ± 0.5
CCC=O.O=COCCC(=O)O	22.1 ± 0.5